Computed reactions and barriers (gas phase, no zero-point energy; reactants and products apart)

Cl[C@@:1]12C=C[S:2][CH2:3][C@@H:4]1CC2 → Cl/[C:1](=C/C=[S:2])CC[CH:4]=[CH2:3] (rearrangement): broken C1-C4, S2-C3; barrier 1.94 ± 0.03 eV   ΔE 0.87 ± 0.03 eV

Cl[C@]12CC[C@H:3]1CS[CH:2]=[CH:1]2 → Cl[C@]12CC[C@:3]13CS[C@@H:2]3[CH2:1]2 (rearrangement): broken C3-H4; formed C1-H4, C2-C3; barrier 5.15 ± 0.09 eV   ΔE 1.09 ± 0.03 eV

C/C(=[N:1]\C)[C:2](C)(C=O)[S:3][CH3:4] → C/C([NH:1]C)=[C:2](\C)C=O.[S:3]=[CH2:4] (fragmentation): broken C2-S3, C4-H5; formed N1-H5; barrier 1.58 ± 0.03 eV   ΔE 0.87 ± 0.03 eV

C/N=C(\C)[C:1](C)(C=[O:2])[S:3][CH3:4] → C/N=C(C)/[C:1](C)=C/[OH:2].[S:3]=[CH2:4] (fragmentation): broken C1-S3, C4-H5; formed O2-H5; barrier 2.00 ± 0.03 eV   ΔE 1.39 ± 0.03 eV

C/C(=[N:1]\C)[C:2](C)(C=O)[S:3]C → C/C([N:1](C)[S:3]C)=[C:2](/C)C=O ([1,3] shift of a group): broken C2-S3; formed N1-S3; barrier 2.58 ± 0.09 eV   ΔE 0.53 ± 0.03 eV

C/N=C(\C)[C:1](C)([CH:2]=O)[S:3]C → C/N=C(\C)[C:1](C)=[C:2]=O.C[SH:3] (loss of methanethiol): broken C1-S3, C2-H4; formed S3-H4; barrier 2.77 ± 0.09 eV   ΔE 0.84 ± 0.03 eV

C/N=C(\C)[C:1](SC)([CH3:2])[CH:3]=O → C/N=C(\C)[C:1](SC)=[CH2:2].O=[CH2:3] (loss of formaldehyde): broken C1-C3, C2-H4; formed C3-H4; barrier 3.41 ± 0.03 eV   ΔE 1.42 ± 0.03 eV

CC1=C2[C@@H](C)N[C@@H:1]2[CH2:2]1 → CC(C1=[CH:1]NC1C)=[CH2:2] (ring opening): broken C1-C2; barrier 1.07 ± 0.02 eV   ΔE -1.54 ± 0.02 eV

CO/C(=C/[CH3:1])C(Cl)=[O:2] → CO/C(C=[CH2:1])=C(\Cl)[OH:2] ([1,5] hydrogen shift): broken C1-H3; formed O2-H3; barrier 1.86 ± 0.03 eV   ΔE 0.79 ± 0.02 eV

CO/C(=C/[CH3:1])[C:2](=O)[Cl:3] → COC(C=[CH2:1])=[C:2]=O.[ClH:3] (loss of hydrogen chloride): broken C1-H4, C2-Cl3; formed Cl3-H4; barrier 2.26 ± 0.03 eV   ΔE 1.58 ± 0.02 eV

C/C=[C:1](/OC)[C:2](=O)[Cl:3] → C/C=[C:1](/OC)[Cl:3].[O+]#[C-:2] (loss of carbon monoxide): broken C1-C2, C2-Cl3; formed C1-Cl3; barrier 2.73 ± 0.03 eV   ΔE 0.39 ± 0.02 eV

C/C=[C:1](\C(Cl)=[O:4])[O:2][CH3:3] → CC=[C:1]=C(Cl)[OH:4].[O:2]=[CH2:3] (loss of formaldehyde): broken C1-O2, C3-H5; formed O4-H5; barrier 3.39 ± 0.03 eV   ΔE 1.96 ± 0.02 eV

C/[C:2](C=O)=N/[CH3:1].N1N[C:4](=[S:3])O1 → C[C@@:2](C=O)(N=[CH2:1])[S:3][C@H:4]1NNO1 (addition): broken C1-H5; formed C2-S3, H5-C4; barrier 1.69 ± 0.04 eV   ΔE 0.18 ± 0.03 eV

C/N=C(/C)[CH:1]=[O:2].N1OC(=[S:3])[NH:4]1 → C/N=C(/C)[CH2:1][O:2][S:3]C1=[N:4]NO1 (addition): broken N4-H5; formed C1-H5, O2-S3; barrier 2.10 ± 0.03 eV   ΔE 0.51 ± 0.03 eV

CC=[C:3]=C(F)[SH:4].S[C@H]1N[C@H]1[C:2]#[N:1] → C/C=[C:3](/C(F)=[S:4])[C:2]([C@@H]1N[C@@H]1S)=[NH:1] (addition): broken S4-H5; formed N1-H5, C2-C3; barrier 0.92 ± 0.04 eV   ΔE -1.58 ± 0.04 eV